Isomers by computed energy, kcal/mol (gas phase, no zero-point energy; best shapes found; ±0.6 kcal/mol)

C[C@H]1CN[C@]2(CO)S[C@H]12 < C[C@H]1CN[C@H](CO)C1=S < CCCNC1COC1=S < CC1=C([S-])C(CO)[NH2+]C1 < CC(=C=S)CNCCO < C[C@H]1C[NH2+][C@@H]2[C@@H](O)[C@]12[S-] < C/C(=C\[S-])C/[NH+]=C/CO < C[C@H]1CN[C@@H]2CO[C@@]12S
0.0, 4.0, 20.5, 25.8, 30.6, 48.9, 51.6, 52.9